Isomers by computed energy, kJ/mol (gas phase, electronic energies; best shapes found; from a machine-learned potential, ±3 kJ/mol)

| isomer | energy |
|---|---|
| CO/N=C(\F)CSC(=O)Br | 0 |
| CON1SCC1(F)C(=O)Br | 108 |
| CON1O[C@@]2(Br)SC[C@@]12F | 259 |

| isomer | energy |
|---|---|
| C/C=C1/NC(=O)C(C)(C)O1 | 0 |
| C/C=C1/N=C(O)C(C)(C)O1 | 41 |
| C=C(C)/C(O)=N\C(O)=C\C | 119 |

| isomer | energy |
|---|---|
| O=C=NC(CB(O)O)C(F)(F)F | 0 |
| O=C1N[C@@H](C(F)(F)F)[C@@H]1B(O)O | 17 |
| OB(O)[C@@H]1C(O)=N[C@H]1C(F)(F)F | 100 |
| OB(O)C1=C(O)NC1C(F)(F)F | 112 |

| isomer | energy |
|---|---|
| NO[SiH2]OCCCCC=O | 0 |
| N[Si@@H](O)[C@H]1CCCCOO1 | 51 |
| NO[SiH2]O/C=C\CCCO | 53 |
| N[SiH2]OC1CCCCOO1 | 89 |
| NO[SiH2]C1CCCCOO1 | 369 |

| isomer | energy |
|---|---|
| CSC(C)N=C=O | 0 |
| NC1CC(=O)CS1 | 1 |
| CSC1CC(=O)N1 | 35 |
| CSC1CC(O)=N1 | 98 |
| CSC(N)C=C=O | 100 |
| CSC1CN1C=O | 131 |
| C=C([O-])/[NH+]=C/SC | 163 |
| CSC1C=C(O)N1 | 165 |

| isomer | energy |
|---|---|
| CC(F)(F)C(S)C=O | 0 |
| C[C@@]1(F)S[C@@H](O)[C@H]1F | 44 |
| C[C@@](F)(S)[C@H](F)C=O | 48 |
| CC(F)(S)/C(F)=C\O | 80 |